Isomers, calculated energies in kJ/mol (gas phase, electronic energies; best shapes found)

| isomer | energy |
|---|---|
| C1CC2NCCNC2=N1 | 0 |
| C1CNC2CCNC2=N1 | 10 ± 3 |
| CCNC1=NCCN=C1 | 43 ± 3 |
| NCC/N=C1\C=CCN1 | 53 ± 3 |
| C=CC1NCCN=C1N | 58 ± 3 |
| C=CNC1=CNCCN1 | 108 ± 3 |

---

| isomer | energy |
|---|---|
| CCC1N=CCC1=O | 0 |
| CCC1N=CC=C1O | 24 ± 2 |
| CCC1=C(O)CC=N1 | 35 ± 2 |
| [C-]#[N+]C(CC)C(C)=O | 71 ± 2 |
| CC/C=N/C=C\C=O | 77 ± 2 |
| CC/C=N\C=C/C=O | 91 ± 2 |
| C=C/N=C(\C=O)CC | 101 ± 2 |
| C/C=C/N=C\CC=O | 103 ± 2 |

---

| isomer | energy |
|---|---|
| CC[C@]1(C)NCC[C@H]1Cl | 0 |
| CC/C(C)=C(\Cl)CCN | 41 ± 3 |
| CC[C@H](C)[C@@]1(Cl)CCN1 | 59 ± 3 |

---

| isomer | energy |
|---|---|
| CC/C(C)=C(\[SiH3])C(CC)OC | 0 |
| CC/C(C)=C(/[SiH3])C(CC)OC | 0 |
| CC[C@H](OC)[C@]1([SiH3])[C@@H](C)[C@H]1C | 25 ± 3 |

---

| isomer | energy |
|---|---|
| C=C(C)/C(C=O)=C/C | 0 |
| C=C/C(=C/O)C(=C)C | 36 ± 1 |
| CC(C)=C=CCC=O | 56 ± 1 |
| C=C(C)C1=CCC1O | 59 ± 1 |
| CC(C)=C1C=CC1O | 69 ± 1 |
| C=C(C)[C@]12CC[C@H]1O2 | 109 ± 1 |

---

| isomer | energy |
|---|---|
| CCC1CC(CF)=C(C)O1 | 0 |
| C/C=C/CC(CF)C(C)=O | 13 ± 3 |
| CCC/C=C(/CF)C(C)=O | 15 ± 3 |
| CCC1=[O+][C-](C)C(CF)C1 | 205 ± 9 |
| CCC1C=C(CF)[C-](C)[OH+]1 | 326 ± 3 |